Computed reactant, transition state and product (gas phase, no zero-point energy; ±3 kJ/mol)

C[SiH](C)C(=O)C(O)CS → C=S.C[SiH](C)/C(O)=C/O

Start (Å)
C 0.027 2.844 -0.173
Si -0.071 1.144 0.567
C -1.785 0.735 1.166
C 0.372 -0.092 -0.838
O -0.176 0.041 -1.923
C 1.350 -1.240 -0.654
O 1.601 -1.893 -1.861
C 0.824 -2.206 0.413
S -0.730 -3.027 -0.026
H 1.037 3.070 -0.515
H -0.265 3.601 0.553
H -0.643 2.910 -1.031
H 0.914 0.974 1.659
H -2.485 0.736 0.330
H -1.827 -0.241 1.651
H -2.121 1.478 1.889
H 2.286 -0.815 -0.273
H 0.914 -1.595 -2.472
H 1.544 -3.014 0.522
H 0.730 -1.710 1.380
H -1.528 -1.963 0.118

Saddle point (Å), 161 kJ/mol above the start
C 0.184 2.780 -0.212
Si 0.013 1.114 0.597
C -1.688 0.828 1.285
C 0.308 -0.224 -0.707
O -0.685 -0.526 -1.522
C 1.425 -1.061 -0.746
O 1.684 -1.884 -1.778
C 0.413 -2.208 0.558
S -0.935 -2.945 -0.189
H 1.189 2.925 -0.607
H -0.017 3.577 0.504
H -0.523 2.877 -1.036
H 1.065 0.931 1.624
H -2.429 0.977 0.499
H -1.806 -0.190 1.657
H -1.905 1.522 2.097
H 2.304 -0.822 -0.163
H 0.855 -2.026 -2.256
H 1.324 -2.798 0.592
H 0.262 -1.616 1.456
H -1.068 -1.496 -1.174

Product (Å), 113 kJ/mol from the start
C 0.037 2.844 -0.272
Si 0.109 1.153 0.504
C -1.539 0.755 1.289
C 0.490 -0.162 -0.753
O -0.480 -0.548 -1.686
C 1.683 -0.760 -0.902
O 1.933 -1.709 -1.832
C 0.049 -2.825 0.908
S -1.286 -3.183 0.076
H 1.000 3.122 -0.698
H -0.246 3.602 0.459
H -0.701 2.860 -1.075
H 1.199 1.088 1.505
H -2.344 0.867 0.561
H -1.583 -0.263 1.676
H -1.750 1.440 2.111
H 2.536 -0.515 -0.289
H 1.103 -1.847 -2.308
H 0.979 -3.360 0.748
H 0.067 -2.046 1.663
H -1.287 -0.776 -1.211

Bond lengths, start to saddle to product (Å; atoms in order): C6–C8 1.53, 2.01, 3.20; S9–H21 1.34, 1.76, 2.73; O5–H21 3.16, 1.10, 0.96